Calculated reactions, lowest barriers found (gas phase, electronic energies; products apart; closed-shell steps only)

{"reactant": "COC/C=C\\C1CC1", "reactions_kj_mol": [{"product": "C=CCC1CC1.C=O", "reaction_energy": 41, "barrier": 208, "error": 1, "type": "loss of formaldehyde"}, {"product": "CC/C=C/C=C/OC", "reaction_energy": -66, "barrier": 270, "error": 1}]}


{"reactant": "OC[C@@H]1C[C@H]1/C=C/[SiH3]", "reactions_kj_mol": [{"product": "OC/C=C/C=C\\C[SiH3]", "reaction_energy": -39, "barrier": 256, "error": 2}, {"product": "O=CCCC/C=C/[SiH3]", "reaction_energy": -69, "barrier": 326, "error": 3}, {"product": "C=C1CC1/C=C/[SiH3].O", "reaction_energy": 89, "barrier": 332, "error": 2, "type": "loss of water"}, {"product": "[SiH3]C[C@H]1OC[C@@H]2C[C@H]21", "reaction_energy": 179, "barrier": 341, "error": 2}, {"product": "C=O.[SiH3]/C=C/C1CC1", "reaction_energy": 85, "barrier": 386, "error": 2, "type": "loss of formaldehyde"}]}


{"reactant": "C=C[C@@H]1C[C@@H]1C=O", "reactions_kj_mol": [{"product": "O=CC1CC=CC1", "reaction_energy": -88, "barrier": 195, "error": 9, "type": "[1,3] shift of a group"}, {"product": "C/C=C\\CC=C=O", "reaction_energy": -16, "barrier": 261, "error": 8}]}


{"reactant": "C=C[C@@H]1C[C@H]1CC(=O)O", "reactions_kj_mol": [{"product": "C=C(/C=C\\C)CC(=O)O", "reaction_energy": -31, "barrier": 264, "error": 8}, {"product": "C=C[C@@H]1C[C@H]1C.O=C=O", "reaction_energy": -25, "barrier": 321, "error": 2, "type": "loss of carbon dioxide"}, {"product": "O=C1C[C@@H]2C[C@H]2CCO1", "reaction_energy": 51, "barrier": 327, "error": 2}, {"product": "C=C[C@@H]1C[C@H]1C=C=O.O", "reaction_energy": 157, "barrier": 338, "error": 2, "type": "loss of water"}]}


{"reactant": "COC[C@@H]1C[C@H]1/C=C/C(C)=O", "reactions_kj_mol": [{"product": "C=C(/C=C\\CC(C)=O)COC", "reaction_energy": -11, "barrier": 250, "error": 9}, {"product": "COC/C=C/C/C=C/C(C)=O", "reaction_energy": -12, "barrier": 261, "error": 9}, {"product": "CO/C=C/C(C)/C=C/C(C)=O", "reaction_energy": -24, "barrier": 348, "error": 9}, {"product": "C.CC(=O)/C=C/[C@@H]1C[C@H]1C=O", "reaction_energy": -10, "barrier": 381, "error": 9, "type": "loss of methane"}]}


{"reactant": "C[C@@H]1C[C@@H]1/C=C/N(C)C", "reactions_kj_mol": [{"product": "C=CC/C=C\\CN(C)C", "reaction_energy": 5, "barrier": 172, "error": 3}, {"product": "C=CC/C=C/CN(C)C", "reaction_energy": -1, "barrier": 217, "error": 3}, {"product": "C[C@@H]1C[C@@H]1/[C-]=C/[NH+](C)C", "reaction_energy": 261, "barrier": 287, "error": 3, "type": "[1,3] hydrogen shift"}]}